Calculated reactions (gas phase, electronic energies; machine-learned potential)

**O=C(S)C1C[BH-]1OC1=[N+](P)C1=O**

| product | barrier (kcal/mol) | kind |
|---|---|---|
| O=C1C(=O)N1P.SC1=CCBO1 | 24.9 ± 0.8 |  |
| O=C1N=C1OB(P)C/C=C(/O)S | 100.2 ± 0.9 |  |

**C/C=C(\F)C1=C(O)OCC1**

| product | barrier (kcal/mol) | kind |
|---|---|---|
| CC/C(F)=C1/CCOC1=O | 19.8 ± 0.7 | [1,5] hydrogen shift |
| C/C=C(\F)C1(C(=O)O)CC1 | 51.6 ± 2.1 | [1,3] shift of a group |
| C[C@@H]1C(F)=C2CCO[C@]21O | 53.0 ± 0.7 | ring closure (ring of 4) |
| C/C=C(\F)C(=C=O)CCO | 55.3 ± 0.7 |  |

**O=C1S[C@@H]2[C@H](F)N12**

| product | barrier (kcal/mol) | kind |
|---|---|---|
| O=C=NC(F)C=S | 14.9 ± 0.5 |  |
| FC1C=N1.O=C=S | 43.5 ± 0.5 | retro-[2+2] cycloaddition |